Isomers by computed energy, kcal/mol (gas phase, no zero-point energy; best shapes found; machine-learned potential, ±0.6 kcal/mol)

S=C[C@H]1CC[C@@H](Br)S1 < S=CC(S)C/C=C/Br < C=CC(Br)S/C=C\S
0.0, 21.4, 21.7

---

C=C(C=O)C(=N)F < N=C=C(C=O)CF < N=C(F)C1=COC1 < F/N=C\C1=COC1 < FC1=C2COC2N1
0.0, 15.4, 25.5, 69.2, 71.0

---

CSC1CC=CSC1 < C=CCC(C=S)SC < C=CCS/C=C/SC
0.0, 19.9, 22.1

---

O=C(O)C1=CCC(CCO)CS1 < C=C[C@H]1SC[C@H](CCO)OC1=O < C=CC(S/C=C/CCO)C(=O)O < C=C[C@]1(S/C=C/CCO)O[C@@H]1O
0.0, 20.0, 26.4, 61.5